Lowest calculated barriers found (gas phase, electronic energies; products apart; ±1.8 kJ/mol)

**C#CC(O)NS**
→ C#CC=O.NS: ΔE = 59 kJ/mol; activation energy 196 kJ/mol
→ C#C/C=N/S.O: ΔE = 30 kJ/mol; activation energy 245 kJ/mol  (loss of water)